Calculated relative energies of isomers, kcal/mol (gas phase, electronic energies; best shapes found; from a machine-learned potential)

C=C(C)/C(=C\C=O)CF < CC1=C(CF)/C(=C\O)C1 < C=C(C)C(=C=CO)CF < CC1(C)C(C=O)=C1CF
0.0, 14.1 ± 0.6, 21.5 ± 0.6, 30.4 ± 0.6

C=C([SiH3])/C=C\C=C/OC < COC=C=C/C=C(\C)[SiH3] < COC#C/C=C\C(C)[SiH3] < COC=C=C[C@@H]1[SiH2][C@H]1C
0.0, 12.6 ± 0.6, 21.7 ± 0.7, 24.3 ± 0.7

CCC(=O)/C(F)=C\O < CC/C(O)=C(\F)C=O < CCC(=O)C(F)C=O < C/C=C1\O[C@@H](O)[C@H]1F < C/C=C1\O[C@@H](O)[C@@H]1F
0.0, 1.4 ± 0.6, 3.2 ± 0.6, 21.7 ± 0.6, 22.7 ± 0.6

C#C/C=C(\C=C)C(C)(N)Cl < C#C[C@@H]1CC=C1[C@@](C)(N)Cl < CC(N)(Cl)C1=CCC=C=C1 < C[C@@](N)(Cl)[C@@]12C=C=C[C@@H]1C2
0.0, 7.3 ± 0.7, 8.3 ± 0.7, 47.5 ± 2.1

C=C(O)/C=N\C(N)(F)Cl < NC/C(O)=C\N=C(/F)Cl < NC[C@@]1(O)C=N[C@@]1(F)Cl
0.0, 1.5 ± 0.6, 14.8 ± 0.6

S=C/C(Cl)=C/C1=CCS1 < C=CC(Cl)(C=S)C=C=S < S=C[C@@]1(Cl)C=C2SC[C@@H]21
0.0, 12.4 ± 0.7, 36.1 ± 0.6

CC(C)CC(C)(S)N=O < CC(C)C(C)(CS)N=O < CC(C)C(CS)CN=O < CC(C)C1(C)CS[NH+]1[O-]
0.0, 1.6 ± 0.6, 5.3 ± 0.6, 14.0 ± 0.7

NC1=CCC=C(N)C1 < C[C@@H](N)[C@H]1C[C@H]1C#N < N=C1C[C@@H](N)[C@H]2C[C@@H]12 < N#CCC(N)C1CC1 < C=C1N[C@@H](N)[C@H]2C[C@@H]12 < NC1=C[C@@H](N)[C@H]2C[C@@H]12 < CC(=N)[C@@H]1C[C@@H]1C=N < N=CCC(=N)C1CC1 < C=C(N)[C@@H]1C[C@@H]1C=N
0.0, 11.7 ± 0.6, 12.6 ± 0.6, 13.0 ± 0.6, 17.1 ± 0.6, 17.5 ± 0.6, 24.0 ± 0.6, 26.7 ± 0.6, 27.4 ± 0.6

CC#CC(=O)Cl < CC(Cl)=C=C=O < CC(=O)C#CCl < C=C(O)C#CCl
0.0, 4.8 ± 0.4, 13.5 ± 0.4, 23.3 ± 0.4

C=CC(N)(CO)O[PH2]=O < N[C@@H]1OPOCC[C@@H]1O < NC1(O)CCOPOC1 < NC1(CO)CCOPO1 < NPOCCC(=O)CO < N=C(CO)CCOPO
0.0, 0.6 ± 0.6, 1.2 ± 0.6, 2.1 ± 0.6, 7.9 ± 0.6, 8.6 ± 0.6